[3+2] cycloaddition: 4 computed examples (electronic energies, gas phase; relative to the pair in contact; ±0.7 kcal/mol)

(barrier, reaction energy; kcal/mol)
COCc1ccc(C)cc1.[N-]=[N+]=[N-]>>COC[C@@]12C=CC(C)=C[C@@H]1[N-]N=N2  43  31
COCC=O.[N-]=[N+]=[N-]>>COCC1N=N[N-]O1  22  20
COCc1ccc(C)cc1.[N-]=[N+]=[N-]>>COCC1=C[C@@H]2[N-]N=N[C@]2(C)C=C1  46  31
COCC=O.[N-]=[N+]=[N-]>>COCC1[N-]N=NO1  24  22